Computed reactant, transition state and product (gas phase, no zero-point energy; ±0.02 eV)

C[C@H](F)[C@](C)(N)CN → C=CC(C)(N)CN.F (loss of hydrogen fluoride)

21
reactant, positions in Å
C -0.6 1.9 -0.6
C -0.5 0.5 -1.2
F -1.8 0.1 -1.5
C 0.2 -0.5 -0.3
C 1.6 -0.0 0.1
N 0.3 -1.7 -1.1
C -0.7 -1.0 0.9
N -0.7 0.0 2.0
H 0.4 2.4 -0.5
H -1.1 1.9 0.3
H -1.2 2.5 -1.3
H 0.0 0.5 -2.1
H 2.1 0.3 -0.7
H 2.1 -0.8 0.6
H 1.5 0.8 0.8
H 0.8 -2.5 -0.6
H 0.9 -1.5 -2.0
H -1.7 -1.1 0.5
H -0.3 -1.9 1.3
H 0.1 0.0 2.5
H -1.5 -0.2 2.6

21
transition state, 2.64 eV above the reactant
C -0.7 1.9 -0.6
C -0.4 0.6 -1.1
F -2.4 0.1 -0.8
C 0.3 -0.5 -0.3
C 1.7 -0.0 -0.1
N 0.2 -1.7 -1.2
C -0.4 -0.9 1.0
N -0.4 0.1 2.0
H -0.3 2.1 0.4
H -1.8 1.3 -0.5
H -0.8 2.7 -1.3
H -0.6 0.4 -2.1
H 2.2 0.3 -1.0
H 2.3 -0.8 0.3
H 1.7 0.8 0.6
H 0.7 -2.5 -0.7
H 0.8 -1.5 -2.1
H -1.4 -1.2 0.7
H 0.1 -1.8 1.3
H 0.4 -0.0 2.7
H -1.2 0.2 2.5

21
product, 0.07 eV relative to the reactant
C 0.0 1.9 -1.2
C -0.3 0.6 -1.2
F -2.5 1.9 1.1
C 0.4 -0.5 -0.5
C 1.6 -0.0 0.4
N 0.8 -1.5 -1.4
C -0.6 -1.2 0.5
N -1.1 -0.3 1.5
H 0.8 2.3 -0.5
H -2.0 1.1 1.2
H -0.6 2.6 -1.7
H -1.1 0.3 -1.8
H 2.3 0.4 -0.3
H 2.0 -0.8 0.9
H 1.3 0.8 1.1
H 1.3 -2.2 -1.0
H 1.4 -1.1 -2.2
H -1.5 -1.5 -0.1
H -0.2 -2.1 0.8
H -0.4 -0.1 2.2
H -1.8 -0.8 2.1

Changing bonds at start, saddle and product (Å; atoms numbered as listed): C1–H10 1.09, 1.27, 3.17; C2–F3 1.39, 2.00, 3.48; F3–H10 2.66, 1.35, 0.95


OCONCF → C=O.ONCF (loss of formaldehyde)

12
reactant, positions in Å
O -1.8 1.2 0.7
C -0.4 1.3 0.7
O 0.2 0.6 -0.3
N 0.0 -0.8 -0.1
C 1.1 -1.5 -0.7
F 1.1 -1.4 -2.1
H -2.1 1.7 -0.1
H -0.1 0.9 1.7
H -0.1 2.3 0.6
H -0.8 -1.1 -0.5
H 1.0 -2.5 -0.4
H 2.0 -1.1 -0.3

12
transition state, 2.23 eV above the reactant
O -1.7 1.7 0.5
C -0.6 1.5 1.1
O -0.0 0.6 -0.2
N 0.2 -0.8 0.0
C 1.0 -1.4 -1.0
F 0.4 -1.3 -2.2
H -1.1 0.9 -0.4
H -0.6 0.7 1.9
H 0.2 2.2 1.2
H -0.8 -1.2 -0.0
H 1.2 -2.4 -0.7
H 1.9 -0.8 -1.0

12
product, 0.69 eV relative to the reactant
O -2.2 2.3 1.3
C -1.1 2.0 1.7
O 0.2 0.4 -0.3
N 0.4 -1.0 -0.1
C 1.1 -1.6 -1.2
F 0.4 -1.4 -2.4
H -0.3 0.5 -1.2
H -0.9 1.1 2.3
H -0.2 2.6 1.4
H -0.5 -1.4 0.0
H 1.2 -2.6 -1.0
H 2.0 -1.1 -1.3

Bond lengths, start to saddle to product (Å; atoms in order): O1–H7 0.96, 1.34, 3.60; C2–O3 1.40, 1.69, 2.83; O3–H7 2.58, 1.16, 0.97